Isomers by computed energy, kJ/mol (gas phase, electronic energies; best shapes found; machine-learned potential)

O/N=C1\OCC1N=S < [O-][N+]#CC(CO)N=S < [O-]/N=C1\OCC=[N+]1S < O=N[C@]12OC[C@H]1N2S
0, 22 ± 9, 40 ± 9, 115 ± 9

C[SiH2]C(=O)SCCC(N)=O < C[SiH2]C(=O)SCC(O)C=N < C[SiH2]C(=O)SC[C@H]1O[C@H]1N
0, 111 ± 3, 167 ± 3

CC1=CCC=C(Cl)C(=S)O1 < CC(=O)[C@H]1C[C@H]1C(Cl)=C=S < C=C(O)[C@H]1C[C@H]1C(Cl)=C=S < C/C(O)=C1\CC1C(Cl)=C=S
0, 53 ± 3, 110 ± 3, 140 ± 3

NC(=O)O[C@H]1S[C@H]2SC=NN21 < NC(=O)O/C=[N+]1\N=CSC1[S-] < N=C(O)O[C@H]1S[C@H]2SC=NN21
0, 55 ± 3, 83 ± 3

CCC(=S)C(C)C < C=CC(S)C(C)C < CC(C)C1(S)CC1
0, 24 ± 2, 41 ± 2

BCC(C=C=S)NC < BCC(C#CS)NC < C=[NH+]C1C[BH2-]/C1=C\S
0, 53 ± 2, 110 ± 2

CC1(CSS)CCSC1 < CC1(CCS)CSSC1 < CC(C=S)(CS)CCS
0, 17 ± 3, 96 ± 3

C=CS(=O)(=O)CCC(C)=O < CC1=CCS(=O)(=O)CCO1 < C=CS(=O)(=O)CCC(=C)O < O=C1CCC=S(=O)(O)CC1 < CC12CCS(=O)(=CCO1)O2 < C=CS(=O)(O)=CCC(C)=O < C=C=S(=O)(O)CCC(C)=O
0, 3 ± 3, 52 ± 3, 119 ± 3, 169 ± 3, 185 ± 3, 229 ± 3

C[SiH2]N1C=C(N)BC1 < C[SiH2]N1C=C(N)B1C < C[SiH2]N1CBC(=N)C1 < C[SiH2][N+]1=CC(=N)[BH2-]C1 < C/[SiH]=[N+]1/C=C(N)[BH2-]C1 < C/[SiH]=[N+]1\C[BH-]=C(N)C1 < C[SiH2][NH+]1[C-]=C(N)BC1
0, 19 ± 2, 87 ± 2, 112 ± 2, 165 ± 9, 209 ± 9, 239 ± 2

C/C=C(\N)N(C)CCl < CC/C(N)=[N+](/C)[CH-]Cl < C/C=C(\[NH-])[NH+](C)CCl
0, 163 ± 2, 176 ± 2